Lowest calculated barriers found (gas phase, no zero-point energy; products apart; closed-shell steps only; machine-learned potential)

reaction, barrier, reaction energy (kcal/mol)
C=C(C)COC(C=O)OC>>C=C(C)C.COC(=O)C=O  41.9 ± 0.4  -12.4 ± 0.4
C=C(C)COC(C=O)OC>>C=C1COCC(OC)OC1  54.1 ± 0.5  -0.8 ± 0.4
C=C(C)COC(C=O)OC>>COC1OCC(C)(C)C1=O  58.2 ± 0.5  -26.7 ± 0.4
CN/N=C(/C#CC(C)S)OC>>C=O.CNN=C=C=CC(C)S  54.5 ± 0.8  25.2 ± 0.8
CN/N=C(/C#CC(C)S)OC>>CN/N=C(/C=C1/SC1C)OC  61.2 ± 0.8  -13.2 ± 0.8
CN/N=C(/C#CC(C)S)OC>>CNNC(=C=C1CC1S)OC  72.2 ± 0.8  32.1 ± 0.8
C=C1C[C@H](C)[C@@H](O)[C@H](F)C1>>C[C@H]1C[C@@]2(C)C[C@@H](F)[C@@H]1O2  71.2 ± 0.7  0.0 ± 0.7
C=C1C[C@H](C)[C@@H](O)[C@H](F)C1>>C=C1CC(C)=CC(F)C1.O  78.8 ± 0.7  13.6 ± 0.7
C=C1C[C@H](C)[C@@H](O)[C@H](F)C1>>C=C(CCC)CC(F)C=O  97.0 ± 0.7  19.0 ± 0.7
C=C1C[C@H](C)[C@@H](O)[C@H](F)C1>>C=C(CCF)CC(C)C=O  97.8 ± 0.7  17.9 ± 0.7
C/C=C(\CN)OC(C)O>>CC=O.CCC(=O)CN  33.9 ± 0.6  0.5 ± 0.6
C/C=C(\CN)OC(C)O>>C/C=C(/O)CN.CC=O  48.7 ± 0.6  11.2 ± 0.6
C/C=C(\CN)OC(C)O>>C=CO.CCC(=O)CN  50.7 ± 0.6  9.8 ± 0.6
C/C=C(\CN)OC(C)O>>C/C=C(/O)CN.C=CO  67.5 ± 0.7  20.4 ± 0.6
C/C=C(\CN)OC(C)O>>C=CO/C(=C/C)CN.O  71.9 ± 0.6  23.1 ± 0.6
C/C=C(\CN)OC(C)O>>C[C@H]1O[C@@H](C)[C@H](CN)O1  75.4 ± 0.6  -9.5 ± 0.6
CO[C@H]1C[C@@H]1BS>>COC/C=C/BS  57.2 ± 0.6  -5.1 ± 0.5
CO[C@H]1C[C@@H]1BS>>COC1CB(S)C1  57.7 ± 0.5  -8.3 ± 0.5
CO[C@H]1C[C@@H]1BS>>CO.SBC1=CC1  71.8 ± 0.5  38.9 ± 0.5
CO[C@H]1C[C@@H]1BS>>CO/C=C(/C)BS  73.9 ± 0.5  -10.4 ± 0.5
CO[C@H]1C[C@@H]1BS>>CO/C=C\CBS  74.2 ± 0.5  -5.3 ± 0.5
CO[C@H]1C[C@@H]1BS>>CO.SBC1C=C1  82.7 ± 0.5  45.0 ± 0.5
O=C1CNC(F)=C=N1>>C=C=O.N#CC(=N)F  43.9 ± 2.1  -20.5 ± 0.6
O=C1CNC(F)=C=N1>>N#CC(F)NC=C=O  53.2 ± 0.6  -27.1 ± 0.6
O=C1CNC(F)=C=N1>>[C-]#[N+]C(=O)C/N=C\F  67.2 ± 0.6  -24.7 ± 0.6